Computed reactions, easiest found (electronic energies, gas phase; products apart)

product, barrier, reaction energy (kJ/mol)

Reactions of C#CC(=C=C(C)C)CN
C=C(C)C1=C(CN)C1=C	211 ± 3	19 ± 3
C#CC#CC(C)C.C=N	212 ± 3	94 ± 3
C=C=C=C=C(C)C.C=N	222 ± 3	111 ± 3
CC(C)=CC1=C=CNC1	353 ± 3	12 ± 3

Reactions of C=NC1=CSN2OC12
C1N=C2[C@H]1SN1O[C@H]21	184 ± 2	85 ± 2  (ring closure (ring of 4))

Reactions of C=CCC(NC)OC#CC
C=CC/C=N\C.CC=C=O	73 ± 3	-39 ± 3
C=C/C=C/NC.CC=C=O	100 ± 3	-63 ± 3

Reactions of CC1=[S+]C([S-])=C(F)C1=S
CC12SC(=S)C(F)=C1S2	87 ± 9	81 ± 9  (ring closure (ring of 3))
C=C1SC(=S)C(F)=C1S	102 ± 9	-73 ± 9  ([1,4] hydrogen shift)
C[C@]12SC(=S)[C@@]1(F)C2=S	128 ± 9	119 ± 9  (ring closure (ring of 3))
CC1=C2SC2(F)C(=S)S1	138 ± 9	106 ± 9  (ring closure (ring of 3))
C=C1SC(S)=C(F)C1=S	259 ± 9	-46 ± 9  ([1,5] hydrogen shift)
C=C1SC(=S)C(F)C1=S	295 ± 9	-25 ± 9  ([1,4] hydrogen shift)

Reactions of N[C@H]1[C@@]2(C=O)C[C@@]12N
NC1(C=[NH2+])C/C1=C/[O-]	110 ± 2	102 ± 2  (ring opening)
C=C(N)/C(C=O)=C/N	128 ± 2	-174 ± 2
N=C1C/C(=C/O)C1N	131 ± 3	-73 ± 2
N=C1C[C@H](C=O)[C@@H]1N	320 ± 3	-99 ± 2

Reactions of C/N=C1/CC1N=O
C=CN=O.[C-]#[N+]C	88 ± 2	11 ± 2  (retro-[2+1] cycloaddition)
C=C(C=[N+]=O)[N-]C	103 ± 9	40 ± 9  (ring opening)
C=N[C@]12C[C@H]1N2O	191 ± 2	63 ± 2
CN=C=C/C=[NH+]/[O-]	224 ± 2	-74 ± 2
C/N=C1/C/C1=N/O	239 ± 2	0 ± 2  ([1,3] hydrogen shift)